Easiest reactions found, calculated (gas phase, no zero-point energy; relative to separate molecules; products apart, ions in contact; closed-shell steps only; from a machine-learned potential)

Reactant: N#CC(=O)C1(Br)CS1
Product: N#CC(=O)/C(Br)=C\S
Barrier: 50.6 ± 2.1 kcal/mol
Reaction energy: -3.1 ± 0.6 kcal/mol

Reactant: N#CC(=O)C1(Br)CS1
Product: N#C/C([O-])=C1\C[S+]1Br
Barrier: 51.9 ± 2.1 kcal/mol
Reaction energy: +31.2 ± 0.6 kcal/mol

Reactant: N#CC(=O)C1(Br)CS1
Product: N#CC1(O)SC=C1Br
Barrier: 64.3 ± 0.6 kcal/mol
Reaction energy: +9.7 ± 0.6 kcal/mol

Reactant: N#CC(=O)C1(Br)CS1
Product: N#CC1(Br)CSC1=O
Barrier: 67.8 ± 0.6 kcal/mol
Reaction energy: -14.5 ± 0.6 kcal/mol

Reactant: O=CP1CC=CC1
Product: C=CC1CP=CO1
Barrier: 50.8 ± 0.6 kcal/mol
Reaction energy: +15.7 ± 0.5 kcal/mol

Reactant: O=CP1CC=CC1
Product: O[C@H]1[C@H]2C=CP1C2
Barrier: 54.1 ± 0.5 kcal/mol
Reaction energy: +16.3 ± 0.5 kcal/mol

Reactant: O=CP1CC=CC1
Product: C=CC1CP1C=O
Barrier: 61.1 ± 2.1 kcal/mol
Reaction energy: +21.2 ± 0.5 kcal/mol

Reactant: O=CP1CC=CC1
Product: C1=CCP=C1.C=O
Barrier: 62.8 ± 0.5 kcal/mol
Reaction energy: +23.8 ± 0.5 kcal/mol

Reactant: O=CP1CC=CC1
Product: C1=CCP2OC2C1
Barrier: 68.3 ± 2.1 kcal/mol
Reaction energy: +3.0 ± 0.5 kcal/mol

Reactant: O=CP1CC=CC1
Product: C=C/C=C\PC=O
Barrier: 70.9 ± 0.5 kcal/mol
Reaction energy: +23.1 ± 0.5 kcal/mol

Reactant: O=CP1CC=CC1
Product: O=C1C2CCP1C2
Barrier: 73.0 ± 0.5 kcal/mol
Reaction energy: -1.1 ± 0.5 kcal/mol

Reactant: O=CP1CC=CC1
Product: C=CC/C=P\C=O
Barrier: 80.4 ± 0.5 kcal/mol
Reaction energy: +29.5 ± 0.5 kcal/mol

Reactant: C[SiH2]/N=N\C(=O)C=O
Product: C[SiH]1N=NC(=O)CO1
Barrier: 34.4 ± 0.6 kcal/mol
Reaction energy: -44.0 ± 0.6 kcal/mol

Reactant: C[SiH2]/N=N\C(=O)C=O
Product: C/[SiH]=N\N=C(/O)C=O
Barrier: 34.5 ± 0.6 kcal/mol
Reaction energy: -7.9 ± 0.6 kcal/mol

Reactant: C[SiH2]/N=N\C(=O)C=O
Product: C[Si@H]1N=N[C@@H](C=O)O1
Barrier: 42.1 ± 0.6 kcal/mol
Reaction energy: -47.4 ± 0.6 kcal/mol

Reactant: CCC(C)/C(CN)=N/CO
Product: C=O.CCC(C)C(=N)CN
Barrier: 42.5 ± 0.7 kcal/mol
Reaction energy: +13.5 ± 0.7 kcal/mol

Reactant: CCC(C)/C(CN)=N/CO
Product: C=C(/N=C/O)C(C)CC.N
Barrier: 58.8 ± 0.8 kcal/mol
Reaction energy: -1.6 ± 0.7 kcal/mol

Reactant: CCC(C)/C(CN)=N/CO
Product: CC/C(C)=C(/CN)NCO
Barrier: 69.0 ± 0.7 kcal/mol
Reaction energy: -2.9 ± 0.7 kcal/mol

Reactant: CCC(P)N=O.N=C=CCC=O
Product: CC[C@H](P)N(O)[C@H](C#N)CC=O
Barrier: 22.8 ± 0.8 kcal/mol
Reaction energy: -39.6 ± 0.8 kcal/mol

Reactant: CCC(P)N=O.N=C=CCC=O
Product: N=C(CCC=O)CCC(P)N=O
Barrier: 72.7 ± 0.8 kcal/mol
Reaction energy: -32.0 ± 0.8 kcal/mol

Reactant: CSC(=N)N=O.NN/C=C(/N)S
Product: CSC(=[NH2+])N=O.NN/C=C(/N)[S-]
Barrier: 8.3 ± 0.9 kcal/mol
Reaction energy: -9.7 ± 2.2 kcal/mol

Reactant: CSC(=N)N=O.NN/C=C(/N)S
Product: CSC(=N)N[O-].N/[NH+]=C/C(N)=S
Barrier: 13.3 ± 2.2 kcal/mol
Reaction energy: -8.8 ± 2.2 kcal/mol

Reactant: CSC(=N)N=O.NN/C=C(/N)S
Product: CSC(=N)N(O)C(NN)C(N)=S
Barrier: 22.6 ± 0.8 kcal/mol
Reaction energy: -47.7 ± 0.8 kcal/mol

Reactant: NOC1(O)CC=NCO1
Product: NO.O=C1CC=NCO1
Barrier: 44.0 ± 0.6 kcal/mol
Reaction energy: +9.9 ± 0.7 kcal/mol

Reactant: NOC1(O)CC=NCO1
Product: NOC(=O)C/C=N\CO
Barrier: 44.6 ± 0.6 kcal/mol
Reaction energy: +2.5 ± 0.7 kcal/mol

Reactant: NOC1(O)CC=NCO1
Product: O[C@]12C[C@H](NCO1)NO2
Barrier: 50.5 ± 0.6 kcal/mol
Reaction energy: -1.7 ± 0.6 kcal/mol

Reactant: NOC1(O)CC=NCO1
Product: C=CN=C.NOC(=O)O
Barrier: 62.9 ± 0.6 kcal/mol
Reaction energy: +16.0 ± 0.6 kcal/mol

Reactant: NOC1(O)CC=NCO1
Product: NO/C(O)=C\C=N/CO
Barrier: 68.6 ± 0.7 kcal/mol
Reaction energy: +22.5 ± 0.7 kcal/mol

Reactant: NOC1(O)CC=NCO1
Product: NOC1=CC=NCO1.O
Barrier: 70.8 ± 0.7 kcal/mol
Reaction energy: +21.0 ± 0.6 kcal/mol

Reactant: O=NC1NN1.[BH2-]1C2NCC[S+]12
Product: O=NC1N[NH+]1[BH2-]/C=N/CCS
Barrier: 50.9 ± 0.8 kcal/mol
Reaction energy: -10.1 ± 0.8 kcal/mol